Isomers by computed energy, kcal/mol (gas phase, electronic energies; best shapes found; ±0.6 kcal/mol)

CC=C=C(F)N=C=S  0.0
CC=C=C(F)SC#N  7.9
CC(C#CF)SC#N  20.0